C=C=Cc1ccc(Cl)cc1 with 6 partners: lowest calculated barriers found (gas phase, no zero-point energy; relative to the pair in contact; products in contact; from a machine-learned potential, ±0.8 kcal/mol)

| partner | products | barrier (kcal/mol) | reaction energy (kcal/mol) |
|---|---|---|---|
| bromide | C=C(Br)[CH-]c1ccc(Cl)cc1 | 18 | 17 |
| hydroxide | C=C(O)[CH-]c1ccc(Cl)cc1 | 6 | -34 |
| fluoride | C=C(F)[CH-]c1ccc(Cl)cc1 | 14 | -8 |
| ammonium | C=C[CH+]c1ccc(Cl)cc1.N | 20 | -2 |
| methoxide | C=C=[C-]c1ccc(Cl)cc1.CO | 1 | -6 |
| borohydride | [BH3-]C/C=C/c1ccc(Cl)cc1 | 14 | -41 |